Calculated reactions, lowest barriers found (gas phase, electronic energies; relative to separate molecules; products apart, ions in contact; closed-shell steps only; ±0.03 eV)

CC(S)=C(O)O.N#CNO
1. CC(=S)C(O)(O)C(=N)NO; barrier 0.66 eV; ΔE = -1.06 eV  (addition)
2. CC(S)C(=O)O.N=C=NO; barrier 1.08 eV; ΔE = -0.60 eV
3. CC(S)(N[C]NO)C(=O)O; barrier 1.63 eV; ΔE = -0.66 eV  (addition)
CO/C=C/c1ccc(C#N)cc1
1. CO[C@H]1C=C2C=CC(C#N)=C[C@@H]21; barrier 2.41 eV; ΔE = 1.98 eV  (ring closure (ring of 4))
2. C=Cc1ccc(C#N)cc1.C=O; barrier 4.42 eV; ΔE = 0.63 eV  (loss of formaldehyde)
3. COC=C=C1C=CC(C#N)C=C1; barrier 4.80 eV; ΔE = 2.06 eV  ([1,5] hydrogen shift)
C1=CCC=C1.C=CC(F)(F)F
1. FC(F)(F)[C@H]1C[C@H]2C=C[C@@H]1C2; barrier 0.67 eV; ΔE = -1.34 eV  ([4+2] cycloaddition)
2. FC(F)(F)[C@H]1C[C@@H]2C=C[C@H]1C2; barrier 0.73 eV; ΔE = -1.37 eV  ([4+2] cycloaddition)
3. FC(F)(F)CCC1C=CC=C1; barrier 1.29 eV; ΔE = -1.20 eV  (addition)
CC(=O)CC(=O)CC/N=C/N
1. CC(=O)CC(=O)CCNC=N; barrier 2.27 eV; ΔE = 0.19 eV  ([1,3] hydrogen shift)
CC(=O)CCC(CN)CN
1. CCC(CN)CNC(C)=O; barrier 3.15 eV; ΔE = -0.58 eV
2. C.NCC1CCC(=O)NC1; barrier 3.19 eV; ΔE = -0.48 eV  (loss of methane)
3. C=C(CN)CCC(C)=O.N; barrier 3.25 eV; ΔE = 0.52 eV  (loss of ammonia)
4. C=CC(CN)CN.CC=O; barrier 3.60 eV; ΔE = 1.35 eV  (loss of acetaldehyde)
5. C=C=O.CCC(CN)CN; barrier 4.07 eV; ΔE = 1.27 eV  (loss of ketene)
6. C=N.CC(=O)CCCCN; barrier 4.68 eV; ΔE = 0.98 eV
COc1ccc(C(CN)CCCl)cc1
1. C=N.COC1=CC/C(=C\CCCl)C=C1; barrier 2.99 eV; ΔE = 2.26 eV
2. COc1ccc(C2(CN)CC2)cc1.Cl; barrier 3.35 eV; ΔE = 1.06 eV  (loss of hydrogen chloride)
NCC(CCl)CC(N)=O
1. N[C@]1(O)C[C@H](CCl)CN1; barrier 2.00 eV; ΔE = 0.39 eV
2. N=C(O)CC(CN)CCl; barrier 2.02 eV; ΔE = 0.58 eV  ([1,3] hydrogen shift)
3. N[C@]1(O)C[C@@H](CCl)CN1; barrier 2.14 eV; ΔE = 0.37 eV
4. C=C(C[NH3+])CC(N)=O.[Cl-]; barrier 2.59 eV; ΔE = 0.24 eV  (loss of chloride)
5. C=C(N)O.NC/C=C\Cl; barrier 3.14 eV; ΔE = 2.17 eV
6. NCC(Cl)CCC(N)=O; barrier 3.15 eV; ΔE = -0.08 eV
7. C=C(CN)CCl.N[C]O; barrier 3.52 eV; ΔE = 2.88 eV
8. CC(CN)CCl.N=C=O; barrier 3.81 eV; ΔE = 0.72 eV  (loss of isocyanic acid)
9. C=N.NC(=O)CCCCl; barrier 4.61 eV; ΔE = 0.99 eV
CCCC/C=C(\O)S
1. CCCCC=C=S.O; barrier 1.92 eV; ΔE = 0.69 eV  (loss of water)
2. CCCCC=C=O.S; barrier 2.25 eV; ΔE = 0.62 eV  (loss of hydrogen sulfide)
3. C=CC(=O)S.CCC; barrier 2.73 eV; ΔE = 0.28 eV